Calculated reactions (electronic energies, gas phase; ±3 kJ/mol)

Start: O=CCOC(Br)/C(F)=C/F
* O[C@H]1COC(Br)=C(F)[C@H]1F, barrier 225 kJ/mol
* FC[C@]1(F)OC=CO[C@H]1Br, barrier 248 kJ/mol